Lowest calculated barriers found (gas phase, no zero-point energy; reactants and products apart)

# C#CC(N=C=C)OC=O
1. N#CCC=C=COC=O; ΔE -129 ± 3 kJ/mol, barrier 85 ± 3 kJ/mol  ([3,3] sigmatropic shift)
2. C#C/C=N/C(=C)OC=O; ΔE -47 ± 3 kJ/mol, barrier 126 ± 3 kJ/mol  ([3,3] sigmatropic shift)
3. C=C=NC=C=COC=O; ΔE -3 ± 3 kJ/mol, barrier 179 ± 3 kJ/mol  ([3,3] sigmatropic shift)
4. C#C/C=N/C=C.O=C=O; ΔE -128 ± 3 kJ/mol, barrier 200 ± 3 kJ/mol  (loss of carbon dioxide)
5. C=C=CN=C=C.O=C=O; ΔE -98 ± 3 kJ/mol, barrier 220 ± 3 kJ/mol  (loss of carbon dioxide)
6. C#C/C(=N/[C]C)OC=O; ΔE 77 ± 3 kJ/mol, barrier 249 ± 3 kJ/mol  ([1,4] hydrogen shift)
7. C#C/C=N/C#C.O=CO; ΔE 89 ± 3 kJ/mol, barrier 280 ± 3 kJ/mol  (loss of formic acid)

---

# C[C@]1(O)C[C@@H](N)O1
1. C=CN.CC(=O)O; ΔE -18 ± 2 kJ/mol, barrier 148 ± 2 kJ/mol  (retro-[2+2] cycloaddition)
2. CC(=O)CC(N)O; ΔE -54 ± 2 kJ/mol, barrier 179 ± 2 kJ/mol
3. C=C(C)O.NC=O; ΔE 1 ± 2 kJ/mol, barrier 206 ± 2 kJ/mol  (retro-[2+2] cycloaddition)
4. CC(C)(O)OC=N; ΔE -42 ± 2 kJ/mol, barrier 400 ± 2 kJ/mol

---

# C=CC(=S)PC(C)(C)C=S
1. CC1(C)PC2=CCC1SS2; ΔE 25 ± 3 kJ/mol, barrier 105 ± 3 kJ/mol
2. C=C/C(S)=P\C(C)(C)C=S; ΔE 13 ± 3 kJ/mol, barrier 142 ± 3 kJ/mol  ([1,3] hydrogen shift)
3. C=C(C)C=S.C=CC(=P)S; ΔE 90 ± 3 kJ/mol, barrier 163 ± 3 kJ/mol
4. C=CC(=S)P1C(S)C1(C)C; ΔE -1 ± 3 kJ/mol, barrier 178 ± 9 kJ/mol
5. C/C=C1/SP1C(C)(C)C=S; ΔE -61 ± 3 kJ/mol, barrier 179 ± 3 kJ/mol
6. C/C=C1/PC(C)(C)C(=S)S1; ΔE -126 ± 3 kJ/mol, barrier 200 ± 9 kJ/mol

---

# F[C@H]1C[C@H]1OC1=NC1
1. FC1C=C1.O=C1CN1; ΔE 85 ± 2 kJ/mol, barrier 217 ± 2 kJ/mol
2. CN=C=O.FC1C=C1; ΔE -66 ± 2 kJ/mol, barrier 258 ± 2 kJ/mol
3. C/C(F)=C/OC1=NC1; ΔE -61 ± 2 kJ/mol, barrier 287 ± 2 kJ/mol
4. C/C(=C/F)OC1=NC1; ΔE -51 ± 2 kJ/mol, barrier 300 ± 2 kJ/mol
5. C1=CC1OC1=NC1.F; ΔE 111 ± 2 kJ/mol, barrier 318 ± 2 kJ/mol  (loss of hydrogen fluoride)

---

# CCC(=C=C=S)N(C)O
1. CCC(=C=C=[SH+])N(C)[O-]; ΔE 27 ± 3 kJ/mol, barrier 130 ± 3 kJ/mol  ([1,6] hydrogen shift)
2. CCC(=C=C[S-])[N+](C)=O; ΔE 156 ± 9 kJ/mol, barrier 207 ± 3 kJ/mol  ([1,5] hydrogen shift)
3. C=NO.CCC#CC=S; ΔE 101 ± 3 kJ/mol, barrier 261 ± 3 kJ/mol
4. CC/C(=N\O)C(C)=C=S; ΔE -83 ± 3 kJ/mol, barrier 271 ± 9 kJ/mol  ([1,3] shift of a group)

---

# ClC1(Cl)NS1.S=C1CNC1=S
1. S=C1C[NH2+][C-]1SS1=NC1(Cl)Cl; ΔE 64 ± 3 kJ/mol, barrier 109 ± 4 kJ/mol  (addition)
2. N=C(Cl)Cl.S=C1NCSC1=S; ΔE -217 ± 3 kJ/mol, barrier 160 ± 3 kJ/mol